Calculated start, saddle point and product (gas phase, no zero-point energy; ±0.6 kcal/mol)

CC#CC(=S)C(N)CC → C=C.CC#C/C(S)=C/N (loss of ethylene)

Start (Å)
C -1.02 -3.71 -0.12
C -0.36 -2.44 -0.38
C 0.22 -1.39 -0.60
C 0.86 -0.16 -0.88
S 2.47 -0.09 -1.16
C -0.04 1.05 -0.83
N 0.56 2.20 -1.46
C -0.50 1.29 0.63
C 0.64 1.58 1.60
H -1.48 -4.08 -1.03
H -0.30 -4.45 0.23
H -1.80 -3.59 0.63
H -0.94 0.77 -1.39
H 1.56 2.22 -1.29
H 0.16 3.06 -1.11
H -1.20 2.13 0.61
H -1.07 0.42 0.96
H 0.24 1.82 2.58
H 1.24 2.42 1.26
H 1.30 0.72 1.71

Saddle point (Å), 43.3 kcal/mol above the start
C -1.27 -3.60 -0.08
C -0.59 -2.34 -0.35
C -0.01 -1.30 -0.59
C 0.68 -0.09 -0.86
S 2.33 0.09 -0.45
C -0.03 1.01 -1.31
N 0.57 2.15 -1.74
C -0.38 1.33 1.13
C 0.88 1.43 1.75
H -1.75 -3.98 -0.98
H -0.55 -4.35 0.26
H -2.03 -3.49 0.69
H -1.08 0.91 -1.51
H 1.54 2.27 -1.49
H 0.01 2.98 -1.84
H -0.84 2.21 0.70
H -0.99 0.46 1.26
H 1.08 0.72 2.55
H 1.27 2.42 1.93
H 1.73 0.95 0.90

Product (Å), 19.7 kcal/mol from the start
C -1.38 -3.36 -0.02
C -0.68 -2.15 -0.46
C -0.10 -1.16 -0.84
C 0.61 0.01 -1.24
S 2.32 0.15 -0.80
C 0.02 0.99 -1.96
N 0.63 2.13 -2.41
C -0.27 1.18 1.81
C 0.65 1.41 2.75
H -1.90 -3.82 -0.85
H -0.67 -4.08 0.38
H -2.10 -3.13 0.76
H -1.01 0.86 -2.26
H 1.51 2.35 -1.97
H 0.04 2.91 -2.59
H -0.66 1.98 1.20
H -0.65 0.18 1.62
H 1.04 0.61 3.36
H 1.03 2.40 2.93
H 2.13 0.33 0.52

Bond lengths, start to saddle to product (Å; atoms in order): C6-C8 1.55, 2.49, 3.79; C9-H20 1.09, 1.30, 2.89; S5-H20 3.20, 1.70, 1.34